Partners for COC(=O)C1CO1: lowest computed barriers found (electronic energies, gas phase; relative to separate molecules; machine-learned potential)

| partner | products | barrier (kJ/mol) | reaction energy (kJ/mol) |
|---|---|---|---|
| phosphoric acid | CO[C@](O)(OP(=O)(O)O)[C@H]1CO1 | 27 ± 4 | -16 ± 4 |
| vinyl alcohol | CO[C@](O)(CC=O)[C@H]1CO1 | 104 ± 2 | -40 ± 2 |
| 2-methoxybutadiene | COC1=CCO[C@](OC)([C@@H]2CO2)C1 | 145 ± 2 | -35 ± 2 |
| hydroxylamine | CO[C@](O)(NO)[C@@H]1CO1 | 157 ± 3 | -5 ± 3 |
| 1,3-butadiene | CO[C@]1([C@@H]2CO2)CC=CCO1 | 160 ± 2 | -36 ± 2 |
| N,N-dimethylvinylamine | CO/C(OC(C)N(C)C)=C1\CO1 | 198 ± 4 | 100 ± 4 |